Calculated reactions, lowest barriers found (gas phase, no zero-point energy; reactants and products apart; closed-shell steps only)

Reactant: Cl[SiH2]Br.c1cc[nH]c1
Product: Br.Cl[SiH2]n1cccc1
Barrier: 27.6 ± 0.6 kcal/mol
Reaction energy: 8.6 ± 0.6 kcal/mol

Reactant: Cl[SiH2]Br.c1cc[nH]c1
Product: Cl[Si@H](Br)[C@H]1C=CCN1
Barrier: 32.1 ± 0.6 kcal/mol
Reaction energy: -3.2 ± 0.6 kcal/mol

Reactant: Cl[SiH2]Br.c1cc[nH]c1
Product: Cl[SiH2][C@H]1C=CN[C@H]1Br
Barrier: 35.1 ± 0.6 kcal/mol
Reaction energy: 22.0 ± 0.6 kcal/mol

Reactant: Cl[SiH2]Br.c1cc[nH]c1
Product: Cl[Si@H](Br)[C@@H]1C=CCN1
Barrier: 36.5 ± 0.6 kcal/mol
Reaction energy: -3.1 ± 0.6 kcal/mol

Reactant: Cl[SiH2]Br.c1cc[nH]c1
Product: Cl[C@H]1C=C[C@@H]([SiH2]Br)N1
Barrier: 37.3 ± 0.6 kcal/mol
Reaction energy: 28.8 ± 0.6 kcal/mol

Reactant: Cl[SiH2]Br.c1cc[nH]c1
Product: Cl[SiH](Br)n1cccc1.[H][H]
Barrier: 50.4 ± 0.6 kcal/mol
Reaction energy: -9.8 ± 0.6 kcal/mol

* * *

Reactant: CC1(O)CCC=C=C1Br
Product: CC(=O)CCCC#CBr
Barrier: 42.0 ± 0.6 kcal/mol
Reaction energy: -13.2 ± 0.6 kcal/mol

Reactant: CC1(O)CCC=C=C1Br
Product: C#C/C(Br)=C(/C)O.C=C
Barrier: 49.5 ± 0.7 kcal/mol
Reaction energy: 15.5 ± 0.7 kcal/mol

Reactant: CC1(O)CCC=C=C1Br
Product: Br.CC1(O)C#CC=CC1
Barrier: 52.0 ± 0.8 kcal/mol
Reaction energy: 35.0 ± 0.6 kcal/mol

Reactant: CC1(O)CCC=C=C1Br
Product: CC12CCCC(=C1Br)O2
Barrier: 77.0 ± 0.8 kcal/mol
Reaction energy: 9.0 ± 0.6 kcal/mol

Reactant: CC1(O)CCC=C=C1Br
Product: CCC=C=C(Br)C(C)=O
Barrier: 80.5 ± 0.6 kcal/mol
Reaction energy: -21.3 ± 0.6 kcal/mol

Reactant: CC1(O)CCC=C=C1Br
Product: C.O=C1CCC=C=C1Br
Barrier: 91.5 ± 0.6 kcal/mol
Reaction energy: 9.5 ± 0.6 kcal/mol

* * *

Reactant: CN(C)C.Cl[SiH2]Br
Product: CN(C)C[SiH](Cl)Br.[H][H]
Barrier: 63.1 ± 0.5 kcal/mol
Reaction energy: 4.8 ± 0.5 kcal/mol

Reactant: CN(C)C.Cl[SiH2]Br
Product: C.CN(C)[SiH](Cl)Br
Barrier: 69.2 ± 0.5 kcal/mol
Reaction energy: -33.9 ± 0.5 kcal/mol

* * *

Reactant: C/N=C1/CCC(Cl)=C1F
Product: C=N[C@]12CC[C@@]1(Cl)[C@H]2F
Barrier: 66.0 ± 0.7 kcal/mol
Reaction energy: 32.3 ± 0.6 kcal/mol

* * *

Reactant: C[C@](N)(O)[C@H](N)NN
Product: CC(=O)C(N)NN.N
Barrier: 41.6 ± 0.6 kcal/mol
Reaction energy: 10.3 ± 0.6 kcal/mol

Reactant: C[C@](N)(O)[C@H](N)NN
Product: CC(=N)C(N)NN.O
Barrier: 55.7 ± 0.6 kcal/mol
Reaction energy: 14.2 ± 0.6 kcal/mol

Reactant: C[C@](N)(O)[C@H](N)NN
Product: CC(N)(O)C=N.NN
Barrier: 86.9 ± 0.6 kcal/mol
Reaction energy: 21.0 ± 0.6 kcal/mol

* * *

Reactant: COP[C@]1(F)C[C@H]1C
Product: CCC/C(F)=P/OC
Barrier: 56.1 ± 0.7 kcal/mol
Reaction energy: -7.6 ± 0.6 kcal/mol

Reactant: COP[C@]1(F)C[C@H]1C
Product: CO/P=C1\CC1C.F
Barrier: 59.9 ± 0.6 kcal/mol
Reaction energy: 13.9 ± 0.6 kcal/mol

Reactant: COP[C@]1(F)C[C@H]1C
Product: CO/P=C(/F)C(C)C
Barrier: 68.4 ± 2.1 kcal/mol
Reaction energy: -7.6 ± 0.6 kcal/mol

* * *

Reactant: CBC.C[Si](C)(C)[SiH2]Cl
Product: CB(C)[SiH](Cl)[Si](C)(C)C.[H][H]
Barrier: 15.2 ± 0.6 kcal/mol
Reaction energy: 5.5 ± 0.6 kcal/mol

Reactant: CBC.C[Si](C)(C)[SiH2]Cl
Product: BC.C[SiH](Cl)[Si](C)(C)C
Barrier: 16.6 ± 0.6 kcal/mol
Reaction energy: 1.0 ± 0.6 kcal/mol

Reactant: CBC.C[Si](C)(C)[SiH2]Cl
Product: C.CB[SiH](Cl)[Si](C)(C)C
Barrier: 21.2 ± 0.6 kcal/mol
Reaction energy: 1.7 ± 0.6 kcal/mol

Reactant: CBC.C[Si](C)(C)[SiH2]Cl
Product: CB(C)C[Si](C)(C)[SiH2]Cl.[H][H]
Barrier: 30.2 ± 0.6 kcal/mol
Reaction energy: -2.0 ± 0.6 kcal/mol

Reactant: CBC.C[Si](C)(C)[SiH2]Cl
Product: CBCl.C[SiH2][Si](C)(C)C
Barrier: 38.3 ± 0.6 kcal/mol
Reaction energy: 1.1 ± 0.6 kcal/mol

Reactant: CBC.C[Si](C)(C)[SiH2]Cl
Product: CBC[SiH](Cl)[Si](C)(C)C.[H][H]
Barrier: 52.6 ± 0.6 kcal/mol
Reaction energy: -1.5 ± 0.6 kcal/mol

* * *

Reactant: CO[C@]1(PO)CO[C@@H]1C
Product: C/C=C(/CO)OC.O=P
Barrier: 45.6 ± 0.6 kcal/mol
Reaction energy: 16.5 ± 0.6 kcal/mol

Reactant: CO[C@]1(PO)CO[C@@H]1C
Product: C/C=C(\OC)PO.C=O
Barrier: 62.8 ± 2.1 kcal/mol
Reaction energy: 9.4 ± 0.6 kcal/mol

Reactant: CO[C@]1(PO)CO[C@@H]1C
Product: C=CC(CO)(OC)PO
Barrier: 63.5 ± 0.6 kcal/mol
Reaction energy: -6.0 ± 0.7 kcal/mol

Reactant: CO[C@]1(PO)CO[C@@H]1C
Product: C=C(OC)PO.CC=O
Barrier: 64.3 ± 0.6 kcal/mol
Reaction energy: -0.6 ± 0.6 kcal/mol

* * *

Reactant: C=C(Cl)N(N)CCN
Product: C=CN(N)C(=C)Cl.N
Barrier: 68.3 ± 0.6 kcal/mol
Reaction energy: 15.1 ± 0.6 kcal/mol

* * *

Reactant: CBC.CS[SiH2]Cl
Product: CB(C)Cl.CS[SiH3]
Barrier: 14.0 ± 0.5 kcal/mol
Reaction energy: -0.5 ± 0.5 kcal/mol

* * *

Reactant: CC(=O)C[SiH2]Cl.Oc1ccccc1
Product: C[C@](O)(C[SiH2]Cl)[C@H]1C=CC=CC1=O
Barrier: 25.9 ± 0.9 kcal/mol
Reaction energy: 6.4 ± 0.9 kcal/mol

Reactant: CC(=O)C[SiH2]Cl.Oc1ccccc1
Product: CC(=O)C[Si@H](Cl)[C@@H]1C=CCC(O)=C1
Barrier: 45.1 ± 1.0 kcal/mol
Reaction energy: -2.1 ± 0.9 kcal/mol

Reactant: CC(=O)C[SiH2]Cl.Oc1ccccc1
Product: CC(=O)C[Si@H](Cl)[C@H]1C=CCC(O)=C1
Barrier: 46.5 ± 0.9 kcal/mol
Reaction energy: -0.6 ± 0.9 kcal/mol

Reactant: CC(=O)C[SiH2]Cl.Oc1ccccc1
Product: CC(=O)C[Si@H](Cl)[C@H]1C=C(O)C=CC1
Barrier: 66.0 ± 2.3 kcal/mol
Reaction energy: 2.2 ± 0.9 kcal/mol

* * *

Reactant: CC[C@H](F)CNC[C@H]1O[C@H]1C
Product: C=C[C@H](O)CNC[C@@H](F)CC
Barrier: 63.1 ± 0.8 kcal/mol
Reaction energy: -11.3 ± 0.8 kcal/mol

Reactant: CC[C@H](F)CNC[C@H]1O[C@H]1C
Product: CCC(=O)CNCC(F)CC
Barrier: 67.3 ± 2.2 kcal/mol
Reaction energy: -24.0 ± 0.8 kcal/mol